Easiest reactions found, calculated (gas phase, electronic energies; reactants and products apart; ±0.7 kcal/mol)

**C[C@H]1N(C)S[C@H](C=O)N1C**
  C/C=[N+](/C)[S-].C/N=C/C=O   ΔE = 25 kcal/mol; barrier 34 kcal/mol  (retro-[3+2] cycloaddition)
  C=NC(C)N(C)S/C=C\O   ΔE = 13 kcal/mol; barrier 61 kcal/mol
  C=CN(C)C(C=O)SNC   ΔE = 15 kcal/mol; barrier 73 kcal/mol
  CC(/N=C/C=O)[N+](C)(C)[S-]   ΔE = 19 kcal/mol; barrier 84 kcal/mol


**NN.O/C=C\Br**
  NNC(O)CBr   ΔE = -23 kcal/mol; barrier 31 kcal/mol  (addition)
  N.N/C(O)=C/Br   ΔE = -35 kcal/mol; barrier 76 kcal/mol


**CN=[N+]=[N-].O/C=C/c1cccs1**
  CN1N=N[C@H]2C=C(/C=C/O)S[C@H]21   ΔE = -11 kcal/mol; barrier 28 kcal/mol  ([3+2] cycloaddition)